Calculated reactions, lowest barriers found (gas phase, no zero-point energy; relative to separate molecules)

Start: CC(=S)C(C)(/N=C/S)SO

| product | barrier (kcal/mol) | reaction energy (kcal/mol) |
|---|---|---|
| CC(=S)C(C)(NC=S)SO | 31.9 ± 0.7 | -8.3 ± 0.7 |

---

Start: C#COC1=CON1F.CC1=CN=C(C)N1

| product | barrier (kcal/mol) | reaction energy (kcal/mol) |
|---|---|---|
| C=C1NC(C)=NC1C(=C)OC1=CON1F | 29.8 ± 1.1 | -37.5 ± 1.1 |

---

Start: [O-]NCB(O)O

| product | barrier (kcal/mol) | reaction energy (kcal/mol) |
|---|---|---|
| [O-]B(O)CNO | 32.4 ± 0.4 | -20.4 ± 0.5 |
| O[N-]CB(O)O | 32.8 ± 0.4 | 7.2 ± 0.4 |
| O=NC[BH-](O)O | 33.1 ± 0.6 | 3.3 ± 0.4 |

---

Start: CCC1=NC=C(C)CS1

| product | barrier (kcal/mol) | reaction energy (kcal/mol) |
|---|---|---|
| C=C(C)/C=N\C(=S)CC | 40.1 ± 0.7 | 17.8 ± 0.6 |
| CCC1N=CC(C)=CS1 | 51.8 ± 0.6 | 4.3 ± 0.6 |
| C=C1C=NC(CC)SC1 | 65.0 ± 0.7 | 9.1 ± 0.6 |
| C/C=C1\N=CC(C)CS1 | 68.3 ± 0.7 | 6.2 ± 0.6 |
| CC1C=NC2(CC2)SC1 | 71.4 ± 0.6 | 17.0 ± 0.6 |